[1,5] hydrogen shift: 15 computed examples (gas phase, electronic energies; closed-shell steps only; machine-learned potential)

barrier in eV
C=N/C(N)=C\CF | C/N=C(N)\C=C\F | 1.39 ± 0.02
S=C/C=C1/CN1 | S/C=C\C1=NC1 | 0.46 ± 0.02
O=CC=C1CCC1 | O/C=C/C1=CCC1 | 3.93 ± 0.01
C=C(SC)C(Cl)=C=O | C=[S+]C(=C)/C(Cl)=C/[O-] | 2.12 ± 0.09
CC#C/C=C(C)/C(Br)=C/C | C=C/C(Br)=C(/C)CC#CC | 3.10 ± 0.03
CON=C=C=C=C(Br)C(C)O | CO/N=C/C#C/C(Br)=C(\C)O | 2.15 ± 0.03
CNC(=C=C=S)C(C)C | C/N=C(\C#CS)C(C)C | 3.07 ± 0.03
[BH3-]/[O+]=C\C=C\C(N)=O | BO/C=C\CC(N)=O | 0.52 ± 0.03
C/C(=C\C=O)NN | C=C(/C=C\O)NN | 1.25 ± 0.02
COC1=C(C)CC=C1F | COC1=C(F)CC=C1C | 1.48 ± 0.03
C=C=C/C(=C/N)C(=S)Cl | C=C=C/C(C=N)=C(/S)Cl | 0.51 ± 0.03
CSC1=C[C@@H]2CC(=C1)O[C@@H]2F | CSC1=CC2=C[C@@H](C1)[C@@H](F)O2 | 3.28 ± 0.09
C/C(SN)=C(/OCBr)C(N)=O | C=C(SN)/C(OCBr)=C(\[NH3+])[O-] | 2.42 ± 0.03
C=C(NC)C(=O)/C=C\O | C=C(NC)/C(O)=C/C=O | 0.21 ± 0.03
COC1=C(C)CC=C1F | COC1=C(F)C=CC1C | 1.46 ± 0.03